Computed reactions, easiest found (electronic energies, gas phase; ±0.04 eV)

**C=CC(S/C=C/N(C)C)C1CC1**
1. CN(C)C(C=S)C/C=C\C1CC1; barrier 1.47 eV, energy change +0.22 eV